Calculated start, saddle point and product (gas phase, no zero-point energy; machine-learned potential, ±2 kcal/mol)

O=C=NN=C=C1C=[C-][S+]=C1F → N#CC1=C[C][S+]=C1F.[N-]=C=O (dissociation)

Start (Å)
O 1.80 -1.59 -3.92
C 1.36 -1.28 -2.89
N 0.91 -0.78 -1.86
N 0.53 -1.63 -0.77
C 0.03 -1.13 0.23
C -0.35 0.07 0.87
C -0.03 1.40 0.31
C -0.56 2.33 1.11
S -1.36 1.79 2.52
C -1.05 0.16 2.04
F -1.50 -0.84 2.77
H 0.51 1.52 -0.61

Saddle point (Å), 2 kcal/mol above the start
O 1.75 -2.00 -3.85
C 1.38 -1.38 -2.93
N 1.01 -0.65 -2.02
N 0.51 -1.61 -0.76
C 0.03 -1.04 0.18
C -0.35 0.13 0.87
C -0.06 1.47 0.35
C -0.58 2.38 1.18
S -1.38 1.79 2.57
C -1.05 0.18 2.04
F -1.48 -0.85 2.75
H 0.48 1.62 -0.57

Product (Å), -18 kcal/mol from the start
O 1.72 -1.96 -3.58
C 1.50 -0.96 -3.02
N 1.27 0.10 -2.45
N 0.38 -2.05 -0.46
C 0.03 -1.12 0.14
C -0.37 0.06 0.83
C -0.11 1.40 0.36
C -0.62 2.28 1.24
S -1.42 1.63 2.61
C -1.06 0.05 2.01
F -1.45 -1.01 2.68
H 0.42 1.62 -0.55

Bond lengths, start to saddle to product (Å; atoms in order): N3-N4 1.43, 1.66, 3.06